Calculated reactions (gas phase, no zero-point energy; relative to separate molecules; closed-shell steps only; machine-learned potential)

reactant: COC[s+]1cccc1C(C)=C=O
product: COCC(C)(C#[O+])c1cccs1
barrier: 14.5 ± 0.8 kcal/mol

reactant: COC[s+]1cccc1C(C)=C=O
product: C=O.C[O+]=C=C(C)c1cccs1
barrier: 59.2 ± 0.9 kcal/mol

* * *

reactant: CC1(CN)OCC1=S
product: C[C@]12CN[C@@]1(S)CO2
barrier: 39.4 ± 0.6 kcal/mol

reactant: CC1(CN)OCC1=S
product: C=N.CC1=C(S)CO1
barrier: 39.9 ± 0.6 kcal/mol

reactant: CC1(CN)OCC1=S
product: C=C(CN)C(=S)CO
barrier: 60.0 ± 0.6 kcal/mol

reactant: CC1(CN)OCC1=S
product: C/C(=C\N)C(=S)CO
barrier: 62.5 ± 0.6 kcal/mol

* * *

reactant: CC#CC1(S)CC1
product: CC#CC(=S)CC
barrier: 61.2 ± 0.5 kcal/mol

reactant: CC#CC1(S)CC1
product: C/C=C1/SC12CC2
barrier: 63.4 ± 0.6 kcal/mol

reactant: CC#CC1(S)CC1
product: C=C(C#CC)CS
barrier: 69.1 ± 2.1 kcal/mol

reactant: CC#CC1(S)CC1
product: CC(S)=C=C1CC1
barrier: 72.7 ± 2.1 kcal/mol

reactant: CC#CC1(S)CC1
product: C=C=C=C(S)CC
barrier: 74.5 ± 0.6 kcal/mol

* * *

reactant: C/C=C(/C)C(=N)Cl
product: CC(=C=N)C(C)Cl
barrier: 43.8 ± 0.5 kcal/mol

reactant: C/C=C(/C)C(=N)Cl
product: C=C/C(C)=C(\N)Cl
barrier: 46.4 ± 0.5 kcal/mol

reactant: C/C=C(/C)C(=N)Cl
product: C=CC(C)=C=N.Cl
barrier: 50.7 ± 0.5 kcal/mol

reactant: C/C=C(/C)C(=N)Cl
product: CC1=C(Cl)NC1C
barrier: 58.0 ± 0.5 kcal/mol

reactant: C/C=C(/C)C(=N)Cl
product: CCC1(C)N=C1Cl
barrier: 76.0 ± 2.1 kcal/mol

* * *

reactant: C#C/N=C\[C@](C)(N)[C@H](F)CC
product: C=C1N=C[C@](C)(N)[C@]1(F)CC
barrier: 63.2 ± 2.1 kcal/mol

* * *

reactant: C#CC(=C)CC.NC1NOC1=O
product: CCC1=C=CO[C@]2(C1)ON[C@@H]2N
barrier: 46.4 ± 0.8 kcal/mol

reactant: C#CC(=C)CC.NC1NOC1=O
product: CCC1=C=CO[C@]2(C1)ON[C@H]2N
barrier: 47.2 ± 0.8 kcal/mol